Calculated reactions, lowest barriers found (electronic energies, gas phase; relative to separate molecules; ±0.9 kcal/mol)

Reactant: CC1=CC12CS2.OCNP1CC1
Product: CC1=C[C@@]1(CS)[C@H]1CP1NCO
Barrier: 37.3 kcal/mol
Reaction energy: -28.3 kcal/mol